Calculated reaction energies (gas phase, no zero-point energy; reactants and products apart; closed-shell steps only; ±0.7 kcal/mol)

reactant: CC1(C)C[C@](C)(Cl)[C@H](Cl)N1
product: CC1(Cl)C=NC(C)(C)C1.Cl
reaction energy: 10.9 kcal/mol

reactant: CC1(C)C[C@](C)(Cl)[C@H](Cl)N1
product: C=C1CC(C)(C)NC1Cl.Cl
reaction energy: 18.6 kcal/mol

reactant: CC1(C)C[C@](C)(Cl)[C@H](Cl)N1
product: C[C@@H]1[C@H](Cl)NC(C)(C)[C@@H]1Cl
reaction energy: 1.8 kcal/mol

reactant: CC1(C)C[C@](C)(Cl)[C@H](Cl)N1
product: C[C@]12C[C@H](N1)[C@@](C)(Cl)C2.Cl
reaction energy: 29.6 kcal/mol

reactant: CC1(C)C[C@](C)(Cl)[C@H](Cl)N1
product: C=C(C)C[C@](C)(Cl)[C@@H](N)Cl
reaction energy: 12.5 kcal/mol

reactant: CC1(C)C[C@](C)(Cl)[C@H](Cl)N1
product: CC(Cl)CC(C)(C)/N=C\Cl
reaction energy: 15.3 kcal/mol

reactant: C=C(/C=N/C)CC(C)CCN
product: C/C=C\CN.C=C(C)/C=N/C
reaction energy: 21.9 kcal/mol

reactant: C[C@H](N)CC[C@@](C)(F)Br
product: Br.C/C(F)=C\CC(C)N
reaction energy: 21.5 kcal/mol

reactant: C[C@H](N)CC[C@@](C)(F)Br
product: Br.C=C(F)CCC(C)N
reaction energy: 22.9 kcal/mol

reactant: C[C@H](N)CC[C@@](C)(F)Br
product: C/C(Br)=C\CC(C)N.F
reaction energy: 15.3 kcal/mol

reactant: C[C@H](N)CC[C@@](C)(F)Br
product: C/C=C/CC(C)(F)Br.N
reaction energy: 15.1 kcal/mol

reactant: C[C@H](N)CC[C@@](C)(F)Br
product: C[C@H](N)C[C@@](C)(F)CBr
reaction energy: 0.7 kcal/mol

reactant: C[C@H](N)CC[C@@](C)(F)Br
product: C.CC(F)(Br)CCC=N
reaction energy: 16.9 kcal/mol

reactant: C[C@H](N)CC[C@@](C)(F)Br
product: CC=N.CCC(C)(F)Br
reaction energy: 18.1 kcal/mol

reactant: C[C@H](N)CC[C@@](C)(F)Br
product: C=C(C)Br.CC(N)CF
reaction energy: 27.6 kcal/mol

reactant: C#C[C@]1(Br)N[C@@]1(C)C=O
product: C#C/C(Br)=[NH+]\C(C)=C\[O-]
reaction energy: 4.5 kcal/mol

reactant: C#C[C@]1(Br)N[C@@]1(C)C=O
product: C=C1N2[C@@](C)(C=O)[C@]12Br
reaction energy: 8.1 kcal/mol

reactant: BC(C)ON.OC#COC=S
product: BC(C)ON.O=C=COC=S
reaction energy: -33.3 kcal/mol

reactant: CC(=C=S)C(C)C
product: C[C@H]1C[C@@]1(C)C=S
reaction energy: 3.4 kcal/mol

reactant: CC(=C=S)C(C)C
product: C=CC.CC#CS
reaction energy: 38.1 kcal/mol

reactant: CC(=C=S)C(C)C
product: C=C(C=S)C(C)C
reaction energy: -3.3 kcal/mol

reactant: CC(=C=S)C(C)C
product: CC1=C(S)C1(C)C
reaction energy: 25.2 kcal/mol

reactant: CC(=C=S)C(C)C
product: C/C=C(\C)C(C)=S
reaction energy: -7.7 kcal/mol

reactant: CC/C=C/CF.CC1=C(S)C1F
product: CCC[C@H](CF)[C@]1(C)C(=S)[C@@H]1F
reaction energy: -24.2 kcal/mol

reactant: CC/C=C/CF.CC1=C(S)C1F
product: CCC[C@H](CF)[C@]1(C)C(=S)[C@H]1F
reaction energy: -25.1 kcal/mol

reactant: CC/C=C/CF.CC1=C(S)C1F
product: C/C=C\[C@H](CF)[C@]1(C)[C@@H](S)[C@H]1F
reaction energy: -33.1 kcal/mol

reactant: CC/C=C/CF.CC1=C(S)C1F
product: CC[C@H](/C=C\F)[C@]1(S)[C@@H](C)[C@H]1F
reaction energy: -35.1 kcal/mol

reactant: CC#CC([SiH3])(CC)CN
product: C=C.CC=C=C([SiH3])CN
reaction energy: 24.7 kcal/mol

reactant: CC#CC([SiH3])(CC)CN
product: C/C=C1\[SiH2]C1(CC)CN
reaction energy: 4.9 kcal/mol

reactant: CC#CC([SiH3])(CC)CN
product: C/C=C1/NCC1([SiH3])CC
reaction energy: -5.0 kcal/mol

reactant: C=C=C1CSC1.ONC/N=C/F
product: C=CC1(C(F)/N=C/NO)CSC1
reaction energy: -43.1 kcal/mol

reactant: C[C@H]1C(=C=O)N=C[C@@H]1CCCl
product: C=C[C@H]1C=NC(=C=O)[C@@H]1C.Cl
reaction energy: 19.3 kcal/mol

reactant: C[C@H]1C(=C=O)N=C[C@@H]1CCCl
product: CC1C(CCCl)=CN=C1C=O
reaction energy: -9.0 kcal/mol

reactant: C[C@H]1C(=C=O)N=C[C@@H]1CCCl
product: C/C=C(/CCCl)CN=C=C=O
reaction energy: 43.4 kcal/mol

reactant: CNC[C@]1(C)CC[C@]1(C)O
product: CCC(C)(CNC)C(C)=O
reaction energy: -11.8 kcal/mol

reactant: CNC[C@]1(C)CC[C@]1(C)O
product: C.CNCC1(C)CCC1=O
reaction energy: 9.9 kcal/mol

reactant: CNC[C@]1(C)CC[C@]1(C)O
product: C=C(O)CCC(C)CNC
reaction energy: 2.7 kcal/mol

reactant: C1=CN(c2ccco2)C=CN1
product: C1=CN2[C@H]3[C@@H](N1)[C@@H]1C=C[C@@]32O1
reaction energy: 64.6 kcal/mol

reactant: C1=CN(c2ccco2)C=CN1
product: C1=NCC=[N+](c2ccco2)[CH-]1
reaction energy: 16.4 kcal/mol

reactant: C1=CN(c2ccco2)C=CN1
product: C#C.N=C/C=N/c1ccco1
reaction energy: 41.0 kcal/mol